Calculated relative energies of isomers, kJ/mol (gas phase, no zero-point energy; best shapes found; ±3 kJ/mol)

isomer,energy
C/C(Cl)=C1\CSC1=O,0
CC#CCSC(=O)Cl,75
C=C=C(C)SC(=O)Cl,78
CC#CCOC(=S)Cl,155
C=C=C(C)OC(=S)Cl,167

isomer,energy
CC1(C)N=[N+]([PH-])CC1(F)F,0
C=C1CNN(P)CC1(F)F,16
CC12CN1N(P)CC2(F)F,55
CC12C[NH+]1N([PH-])CC2(F)F,237
CC12[CH-]N1[NH+](P)CC2(F)F,328

isomer,energy
Cc1nsc(C(=O)Cl)n1,0
Cc1nsc(=O)c(Cl)n1,83
C=C1N=C(C(=O)Cl)SN1,130

isomer,energy
O=C[C@@H]1CC[Si@H](CO)C1,0
OC[C@@]12CC[Si@@H](CO1)C2,23
O/C=C1/CC[SiH](CO)C1,36
C=C(C=O)CC[SiH2]CO,93